Lowest calculated barriers found (electronic energies, gas phase; reactants and products apart; closed-shell steps only; from a machine-learned potential)

Reactions of C[C@@]1(F)CC[C@H]1ONS

| product | barrier (kcal/mol) | reaction energy (kcal/mol) |
|---|---|---|
| C[C@@]1(F)CC[C@H]1O.N=S | 39.8 ± 0.6 | -2.5 ± 2.1 |
| C=C1CCC1ONS.F | 65.7 ± 0.6 | 21.4 ± 0.6 |
| CC1=C(ONS)CC1.F | 67.4 ± 0.6 | 17.9 ± 0.6 |

---

Reactions of C#CC(O)BC.CC(Br)OCO

| product | barrier (kcal/mol) | reaction energy (kcal/mol) |
|---|---|---|
| C=C(BC)C=O.CC(Br)OCO | 51.2 ± 0.8 | -31.0 ± 0.8 |

---

Reactions of C/C(C1=C(F)CO1)=C(/O)F

| product | barrier (kcal/mol) | reaction energy (kcal/mol) |
|---|---|---|
| C/C(C(=O)F)=C1\OCC1F | 22.4 ± 0.8 | -30.9 ± 0.7 |
| C=C(F)/C(O)=C(\C)C(=O)F | 24.7 ± 0.7 | -46.5 ± 0.7 |
| CC(=C=C(F)CO)C(=O)F | 27.4 ± 0.7 | -18.2 ± 0.7 |
| C=C(F)C(=O)/C(C)=C(\O)F | 30.0 ± 0.7 | -37.5 ± 0.7 |
| CC(=C=O)C1=C(F)CO1.F | 56.4 ± 0.7 | 14.7 ± 0.7 |
| CC1=C2OC[C@@]2(F)[C@]1(O)F | 64.5 ± 0.8 | 32.8 ± 0.7 |

---

Reactions of CPN(O)C=O.N=c1ccss1

| product | barrier (kcal/mol) | reaction energy (kcal/mol) |
|---|---|---|
| CPN(C=O)OC1(N)C=CSS1 | 32.2 ± 0.9 | -0.6 ± 0.8 |
| CP(NC1C=CSS1)N(O)C=O | 54.5 ± 0.8 | -23.3 ± 0.8 |

---

Reactions of CO/C(N)=C/C=S

| product | barrier (kcal/mol) | reaction energy (kcal/mol) |
|---|---|---|
| COC(=N)/C=C\S | 9.2 ± 0.5 | 5.5 ± 0.5 |
| COC(=N)CC=S | 65.3 ± 0.5 | 8.1 ± 0.5 |
| COC(N)=C=CS | 66.0 ± 0.5 | 33.5 ± 0.5 |
| CC(C=S)C(N)=O | 66.6 ± 0.5 | -15.8 ± 0.5 |

---

Reactions of CC1=CC(=C=O)CC1Cl

| product | barrier (kcal/mol) | reaction energy (kcal/mol) |
|---|---|---|
| CC1=CCC(C(=O)Cl)=C1 | 34.6 ± 0.6 | -16.3 ± 0.6 |
| CC1=C(Cl)CC(C=O)=C1 | 66.4 ± 0.6 | -4.7 ± 0.6 |
| O=C=C1C[C@@H](Cl)[C@H]2C[C@@H]12 | 76.3 ± 2.1 | 13.1 ± 0.6 |
| CC1=C(Cl)CC=C1.[C-]#[O+] | 79.8 ± 0.6 | -0.9 ± 0.6 |
| C[C@@]12C=C(C=O)[C@@H]1[C@@H]2Cl | 92.3 ± 0.6 | 44.3 ± 0.7 |

---

Reactions of C[C@@H]1CCC[C@]1(C)C(=O)Cl

| product | barrier (kcal/mol) | reaction energy (kcal/mol) |
|---|---|---|
| C=C1CCCC1C.Cl.[C-]#[O+] | 57.8 ± 0.7 | 29.6 ± 0.7 |
| CC1=CCCC1C.O[C]Cl | 80.6 ± 0.7 | 74.2 ± 0.7 |
| C[C@]12CCC[C@H]1CO[C@H]2Cl | 95.5 ± 2.1 | 7.7 ± 0.7 |

---

Reactions of N[C@@]12CS[C@@H]1C2

| product | barrier (kcal/mol) | reaction energy (kcal/mol) |
|---|---|---|
| C=C(N)CC=S | 33.8 ± 0.4 | -12.2 ± 0.4 |
| NC1(CS)C=C1 | 63.0 ± 2.0 | 23.4 ± 0.4 |
| NC1=CCSC1 | 65.5 ± 0.4 | -29.3 ± 0.4 |
| C=S.NC1=CC1 | 83.0 ± 2.0 | 49.0 ± 0.4 |

---

Reactions of C=C(C)SS.[SiH3]C1=NN1

| product | barrier (kcal/mol) | reaction energy (kcal/mol) |
|---|---|---|
| CC(CC1([SiH3])N=N1)SS | 15.6 ± 0.6 | -39.5 ± 0.6 |
| CC(CN1N=C1[SiH3])SS | 19.7 ± 0.6 | -22.1 ± 0.6 |

---

Reactions of C#CC(Br)=C=C=C

| product | barrier (kcal/mol) | reaction energy (kcal/mol) |
|---|---|---|
| C#CC1=C(Br)C1=C | 50.0 ± 0.5 | 12.6 ± 0.5 |
| BrC1=C=CCC#C1 | 55.0 ± 0.6 | 45.2 ± 0.5 |

---

Reactions of CC(=O)CPBr.OC1(P)CCS1

| product | barrier (kcal/mol) | reaction energy (kcal/mol) |
|---|---|---|
| C[C@@H](CPBr)OP[C@@]1(O)CCS1 | 45.1 ± 0.9 | -20.0 ± 0.8 |
| C[C@@H](CPBr)OP[C@]1(O)CCS1 | 58.8 ± 0.8 | -19.4 ± 0.8 |

---

Reactions of CN(CF)C(O)(F)P

| product | barrier (kcal/mol) | reaction energy (kcal/mol) |
|---|---|---|
| CN(CF)C(=O)P.F | 22.2 ± 0.6 | -6.2 ± 0.6 |
| CNCF.O=C(F)P | 37.5 ± 0.6 | 2.5 ± 0.6 |
| CN(CF)C(O)=P.F | 39.3 ± 0.6 | 7.8 ± 0.6 |
| CN(CF)C(F)=P.O | 54.2 ± 0.6 | 14.6 ± 0.6 |
| CN(CF)C(=O)F.P | 54.5 ± 0.7 | -7.2 ± 0.6 |